Loss of methanol, calculated barrier and reaction energy (electronic energies, gas phase; relative to separate molecules; products apart, ions in contact; closed-shell steps only; ±0.03 eV)

(barrier, reaction energy; eV)
C=C=C(O)OC.O=C(O)OCS | C=C=C=O.CO.O=C(O)OCS | 0.51 | 0.61
CO[C@@](O)(S)[C@H](C)Br | CC(Br)C(O)=S.CO | 1.32 | 0.26
COP(=O)([O-])OCC(=O)O | CO.O=C1COP(=O)([O-])O1 | 1.41 | -0.15
C=C(C)[C@@](C)(Cl)C[C@@H](S)OC | C=C(C)C(C)(Cl)CC=S.CO | 1.72 | 0.68
C=C/C=C(\N)C(N)OC | C=C/C=C(\N)C=N.CO | 2.30 | 0.50
CCC(C)(CSC)OC | CC/C(C)=C\SC.CO | 2.86 | 0.62
COC(CBr)CCF | CO.FC/C=C/CBr | 2.89 | 0.73
COC(C)(C)C(C)C[SiH3] | CC(C)=C(C)C[SiH3].CO | 3.04 | 0.64
C=C[C@@H](NO)[C@@H](C)OC | C=CC(C=C)NO.CO | 3.16 | 0.90
CO/C(C)=C/[SiH](C)C | CC#C[SiH](C)C.CO | 3.26 | 1.12
CO[C@@H]1CC(F)=C[C@H]1O | CO.OC1=CCC(F)=C1 | 3.29 | 0.52
CCC1(OC)CC=C1N | CCC1=CC=C1N.CO | 3.70 | 2.29